Easiest reactions found, calculated (electronic energies, gas phase; products apart; closed-shell steps only; from a machine-learned potential)

reaction, reaction energy, barrier (kcal/mol)
CCCc1ccccc1>>C=C.C=C1C=CC=CC1  +57.9 ± 0.4  76.7 ± 0.4
CCCc1ccccc1>>CC1CC12C=CCC=C2  +39.4 ± 0.4  89.1 ± 0.4
CCCc1ccccc1>>CCC=C1C=CCC=C1  +27.4 ± 0.4  96.9 ± 0.4
CCCc1ccccc1>>C1=CC2CCCC2=CC1  +20.8 ± 0.4  99.6 ± 0.4
CCCc1ccccc1>>CCCC1=C=CC=CC1  +75.9 ± 0.4  108.0 ± 0.4
CCCc1ccccc1>>C1=C[C@@H]2CCC[C@H]2C=C1  +23.9 ± 0.4  124.8 ± 0.4
CP(C)CCCC(F)F>>CP(C)CC/C=C\F.F  +21.6 ± 0.6  68.7 ± 0.6
CP(C)CCCC(F)F>>CP(C)CC/C=C/F.F  +22.2 ± 0.6  69.0 ± 0.6
CP(C)CCCC(F)F>>CP(C)CCC(F)CF  +8.1 ± 0.6  103.4 ± 0.6
CP(C)CCCC(F)F>>CCP(C)CCC(F)F  +1.0 ± 0.6  126.5 ± 2.1
O=[N+]([O-])CCCCCO>>C=CCCCO.O=NO  +19.6 ± 0.6  51.5 ± 0.6
O=[N+]([O-])CCCCCO>>O=NOCCCCCO  +3.6 ± 0.6  64.4 ± 0.6
O=[N+]([O-])CCCCCO>>[O-]/[N+](O)=C\CCCCO  +12.8 ± 0.6  68.4 ± 0.6